Calculated reaction path (gas phase, electronic energies; ±0.03 eV)

C=C(C)C1=CNSC1C#N → C=C(C)[C@@]1(C=N)S[C@H]1C#N ([1,3] shift of a group)

Reactant (Å):
C 1.12 1.44 1.26
C 0.90 0.61 0.23
C 1.72 0.69 -1.03
C -0.16 -0.41 0.27
C -0.56 -1.09 1.35
N -1.59 -2.05 1.19
S -1.89 -2.22 -0.50
C -0.97 -0.73 -0.98
C -1.80 0.41 -1.38
N -2.46 1.31 -1.69
H 1.92 2.16 1.23
H 0.49 1.41 2.14
H 2.51 1.43 -0.93
H 2.17 -0.27 -1.27
H 1.10 0.98 -1.88
H -0.15 -0.97 2.34
H -2.43 -1.77 1.68
H -0.34 -1.00 -1.82

Transition state (Å), 2.07 eV above it:
C 0.47 1.46 1.45
C 0.52 0.81 0.28
C 1.32 1.32 -0.89
C -0.17 -0.48 0.16
C 0.08 -1.52 1.10
N -0.58 -2.63 1.04
S -2.84 -0.99 -0.05
C -1.22 -0.79 -0.87
C -1.43 0.23 -1.89
N -1.63 1.04 -2.70
H 0.98 2.41 1.57
H -0.11 1.09 2.28
H 1.80 2.26 -0.62
H 2.10 0.60 -1.15
H 0.71 1.49 -1.77
H 0.86 -1.32 1.84
H -0.27 -3.28 1.76
H -1.00 -1.74 -1.37

Product (Å), at 0.00 eV:
C -0.19 1.86 1.20
C 0.23 0.86 0.43
C 1.47 0.92 -0.41
C -0.51 -0.44 0.32
C 0.25 -1.63 0.82
N 0.43 -2.65 0.08
S -2.28 -0.51 0.72
C -1.40 -0.70 -0.85
C -1.57 0.35 -1.83
N -1.68 1.17 -2.63
H 0.36 2.78 1.25
H -1.11 1.78 1.77
H 1.97 1.88 -0.28
H 2.17 0.13 -0.14
H 1.23 0.79 -1.46
H 0.61 -1.54 1.85
H 0.95 -3.37 0.58
H -1.37 -1.70 -1.25

Bond lengths, start to saddle to product (Å; atoms in order): N6-S7 1.73, 3.00, 3.51; C4-S7 2.63, 2.73, 1.81


NCCSCc1ccc(F)cc1 → F.NCCSCc1cc#ccc1 (loss of hydrogen fluoride)

Reactant (Å):
C 0.11 0.40 -0.24
S 0.21 -1.40 -0.50
C -0.22 -1.49 -2.25
C 0.58 0.72 1.14
C 1.93 1.00 1.39
C 2.38 1.27 2.67
C 1.46 1.25 3.71
F 1.89 1.51 4.96
C 0.13 0.97 3.51
C -0.31 0.71 2.21
C -1.69 -1.30 -2.54
N -1.92 -1.42 -3.98
H -0.92 0.74 -0.38
H 0.74 0.89 -0.99
H 0.39 -0.77 -2.79
H 0.09 -2.48 -2.58
H 2.63 1.00 0.56
H 3.42 1.49 2.88
H -0.55 0.97 4.35
H -1.35 0.48 2.04
H -2.03 -0.34 -2.13
H -2.26 -2.08 -2.04
H -1.52 -0.63 -4.47
H -2.91 -1.42 -4.19

Transition state (Å), 4.32 eV above it:
C 0.10 0.39 -0.28
S 0.19 -1.40 -0.53
C -0.24 -1.50 -2.28
C 0.60 0.72 1.10
C 1.96 1.00 1.30
C 2.43 1.27 2.59
C 1.45 1.21 3.46
F 2.37 1.59 4.88
C 0.12 0.97 3.49
C -0.30 0.70 2.18
C -1.71 -1.30 -2.58
N -1.93 -1.43 -4.01
H -0.93 0.74 -0.41
H 0.72 0.87 -1.03
H 0.37 -0.78 -2.82
H 0.07 -2.49 -2.61
H 2.63 0.99 0.44
H 3.04 1.60 4.05
H -0.54 0.97 4.35
H -1.34 0.47 2.00
H -2.04 -0.35 -2.16
H -2.28 -2.09 -2.07
H -1.53 -0.64 -4.50
H -2.92 -1.42 -4.22

Product (Å), at +3.12 eV:
C 0.13 0.37 -0.37
S 0.15 -1.43 -0.60
C -0.35 -1.54 -2.33
C 0.58 0.68 1.03
C 1.93 0.99 1.26
C 2.17 1.22 2.60
C 1.33 1.17 3.53
F 4.04 2.16 5.17
C -0.02 0.87 3.42
C -0.35 0.62 2.08
C -1.84 -1.32 -2.56
N -2.13 -1.45 -3.98
H -0.87 0.75 -0.55
H 0.81 0.82 -1.10
H 0.24 -0.82 -2.91
H -0.07 -2.53 -2.67
H 2.66 1.03 0.46
H 3.39 1.88 4.59
H -0.74 0.83 4.22
H -1.38 0.37 1.84
H -2.14 -0.36 -2.13
H -2.38 -2.10 -2.02
H -1.75 -0.67 -4.49
H -3.13 -1.45 -4.14

Changing bonds at start, saddle and product (Å; atoms numbered as listed): C6-H18 1.08, 1.61, 2.42; C7-F8 1.34, 1.73, 3.31; F8-H18 2.58, 1.07, 0.92


C[C@]1(O)C=CN=C(F)[C@H]1N → CC1(O)CC=NC(F)=C1N ([1,5] hydrogen shift)

Reactant (Å):
C -1.06 0.07 1.72
C -0.22 0.40 0.50
O 0.91 1.14 0.98
C -0.98 1.22 -0.50
C -0.66 1.17 -1.80
N 0.38 0.37 -2.33
C 0.79 -0.54 -1.55
F 1.78 -1.32 -1.99
C 0.27 -0.89 -0.18
N 1.18 -1.60 0.69
H -1.38 0.99 2.20
H -1.94 -0.51 1.44
H -0.47 -0.52 2.43
H 1.22 1.70 0.26
H -1.73 1.92 -0.15
H -1.16 1.79 -2.53
H -0.62 -1.51 -0.36
H 1.61 -2.37 0.20
H 1.91 -0.97 0.98

Transition state (Å), 1.74 eV above it:
C -0.72 0.23 1.85
C -0.05 0.50 0.52
O 0.99 1.41 0.79
C -1.07 0.93 -0.53
C -0.61 1.09 -1.84
N 0.40 0.36 -2.32
C 0.81 -0.58 -1.51
F 1.65 -1.50 -2.01
C 0.38 -0.78 -0.18
N 0.82 -1.89 0.55
H -1.18 1.15 2.21
H -1.49 -0.54 1.75
H 0.01 -0.10 2.59
H 1.37 1.70 -0.05
H -1.94 1.50 -0.21
H -1.13 1.72 -2.55
H -1.03 -0.55 -0.57
H 1.50 -2.45 0.07
H 1.11 -1.66 1.48

Product (Å), at -0.01 eV:
C -0.86 -0.07 1.75
C -0.14 0.37 0.49
O 0.77 1.40 0.91
C -1.15 0.92 -0.52
C -0.60 1.02 -1.91
N 0.29 0.22 -2.37
C 0.79 -0.72 -1.49
F 1.57 -1.64 -2.08
C 0.65 -0.74 -0.15
N 1.26 -1.69 0.66
H -1.45 0.77 2.13
H -1.52 -0.90 1.54
H -0.16 -0.36 2.52
H 1.33 1.63 0.16
H -1.52 1.88 -0.17
H -1.00 1.77 -2.59
H -2.00 0.23 -0.56
H 1.98 -2.21 0.19
H 1.59 -1.32 1.53

Bond lengths, start to saddle to product (Å; atoms in order): C9-H17 1.10, 1.48, 2.85; C4-H17 2.76, 1.49, 1.10